[R]c1ccco1 with dimethylborane (addition): calculated barriers for 8 substituents R (gas phase, no zero-point energy; relative to separate molecules; lowest routes found; machine-learned potential, ±0.8 kcal/mol)

R = difluoromethyl: CBC.FC(F)c1ccco1 → CB(C)C1(C(F)F)C=CCO1

| R | barrier (kcal/mol) | reaction energy (kcal/mol) |
|---|---|---|
| difluoromethyl | 27.8 | -13.6 |
| H | 29.7 | -10.5 |
| ethyl | 29.8 | -9.2 |
| cyclobutyl | 30.1 | -9.8 |
| 2-thienyl | 31.9 | -8.2 |
| 2-furyl | 32.1 | -7.7 |
| vinyl | 32.8 | -6.0 |
| dihydroxyboryl | 33.3 | -8.1 |